Lowest calculated barriers found (electronic energies, gas phase; products apart; from a machine-learned potential, ±3 kJ/mol)

**CCOC(Br)(CO)OC=O**
- CCOC(=O)CO.O=CBr: Ea = 113 kJ/mol   ΔE -6 kJ/mol
- Br.CCO/C(=C\O)OC=O: Ea = 155 kJ/mol   ΔE +89 kJ/mol  (loss of hydrogen bromide)
- CCOC=O.O=C(Br)CO: Ea = 181 kJ/mol   ΔE -8 kJ/mol
- CCO/C(Br)=C\O.O=CO: Ea = 211 kJ/mol   ΔE +61 kJ/mol  (loss of formic acid)
- C=C.O=C(Br)CO.O=CO: Ea = 212 kJ/mol   ΔE +69 kJ/mol